Computed activation energies (electronic energies, gas phase; relative to separate molecules; closed-shell steps only)

# BCC1(OC)N=C1C
→ B/N=C(/C)C(=C)OC: activation energy 4.3 ± 0.6 kcal/mol
→ B/C=C(/OC)C(C)=N: activation energy 38.2 ± 2.1 kcal/mol
→ BCC1=NC1C.C=O: activation energy 50.1 ± 0.6 kcal/mol  (loss of formaldehyde)


# CC1=C([C@H](N)O)[C@@H]2[SiH2][C@H]12
→ CC1=C[SiH2]C=C1C(N)O: activation energy 26.6 ± 2.1 kcal/mol  (ring opening)
→ CC1=C(C=N)[C@@H]2[SiH2][C@H]12.O: activation energy 49.1 ± 0.7 kcal/mol  (loss of water)


# CC12CCC1=C=NSN2
→ CC(=N)CCC#CN=S: activation energy 21.6 ± 0.7 kcal/mol
→ C=C1CCC#CNSN1: activation energy 35.0 ± 0.7 kcal/mol
→ C=C1CCC=C=NSN1: activation energy 42.1 ± 0.8 kcal/mol
→ C/C1=N/SN=C=CCC1: activation energy 43.0 ± 0.6 kcal/mol
→ C=C=C=NSNC(=C)C: activation energy 47.9 ± 2.1 kcal/mol


# F[C@H]1O[C@H]2CC[C@@H]1C2
→ OC(F)C1CC=CC1: activation energy 69.6 ± 0.6 kcal/mol
→ O=C[C@@H]1CC[C@H](F)C1: activation energy 85.4 ± 0.6 kcal/mol
→ F[C@@H]1CC[C@H]2C[C@@H]1O2: activation energy 94.0 ± 0.6 kcal/mol
→ C[C@H]1CC=CO[C@@H]1F: activation energy 116.1 ± 0.6 kcal/mol


# C1NC2=NOC12
→ N#CNCC=O: activation energy 16.1 ± 2.1 kcal/mol
→ O=NC1=CCN1: activation energy 27.9 ± 2.1 kcal/mol  (ring opening)


# C=CC1SN1C.FC1=NCC1S
→ CN1S[C@H]1CC[C@@]1(F)N=C[C@H]1S: activation energy 34.9 ± 0.8 kcal/mol  (addition)
→ CN1S[C@H]1CC[C@]1(F)N=C[C@@H]1S: activation energy 36.5 ± 0.8 kcal/mol  (addition)
→ C[C@H]([C@H]1SN1C)[C@]1(F)N=C[C@@H]1S: activation energy 36.6 ± 0.9 kcal/mol  (addition)
→ CN1SC1CCN1CC(S)=C1F: activation energy 39.0 ± 0.9 kcal/mol  (addition)
→ C[C@H]([C@@H]1SN1C)[C@@]1(F)N=C[C@H]1S: activation energy 43.1 ± 0.9 kcal/mol  (addition)
→ C[C@H](S[C@@H]1CN=C1F)[C@H]1SN1C: activation energy 47.3 ± 2.2 kcal/mol  (addition)
→ CN1S[C@H]1CCS[C@@H]1CN=C1F: activation energy 51.2 ± 0.8 kcal/mol  (addition)
→ CN1S[C@H]1CCS[C@H]1CN=C1F: activation energy 51.7 ± 0.9 kcal/mol  (addition)


# NC1=NCCN1N
→ N=C1NCCN1N: activation energy 55.7 ± 0.5 kcal/mol  ([1,3] hydrogen shift)
→ [H][H].[NH-][N+]1=CCN=C1N: activation energy 65.8 ± 0.5 kcal/mol  (loss of hydrogen)
→ NC12NCCN1N2: activation energy 74.8 ± 0.5 kcal/mol
→ C/C=N\C(N)=N\N: activation energy 74.8 ± 0.5 kcal/mol


# C1=NCC2CCC2=C1
→ C=N/C=C\C1=CCC1: activation energy 38.7 ± 0.6 kcal/mol  (ring opening)
→ C1=C[C@H]2CC[C@@H]2C=N1: activation energy 46.0 ± 0.6 kcal/mol  ([1,5] hydrogen shift)
→ C1=CC2=C(CC2)CN1: activation energy 51.7 ± 0.6 kcal/mol  ([1,5] hydrogen shift)
→ C1=N[C@H]2C[C@]23CC[C@@H]13: activation energy 70.5 ± 0.6 kcal/mol
→ C1=C[C@H]2CC[C@H]2C=N1: activation energy 74.9 ± 0.6 kcal/mol  ([1,5] hydrogen shift)
→ C1=CN2CC=C1CC2: activation energy 82.5 ± 0.6 kcal/mol  ([1,5] shift of a group)